Calculated reactions (gas phase, electronic energies; ±9 kJ/mol)

Start: CCN1SCC1OBr

| product | barrier (kJ/mol) |
|---|---|
| CCN(Br)SCC=O | 114 |
| CC/N=[S+]/CC=O.[Br-] | 122 |
| C=[S+]N(C=O)CC.[Br-] | 166 |